Calculated reactions (gas phase, electronic energies; closed-shell steps only; from a machine-learned potential, ±0.7 kcal/mol)

Reactions of CC1=C(O)[C@@](C)(F)[C@H](C)C1
- C=C1C(O)=C(C)CC1C.F: barrier 52.8 kcal/mol
- CC1=CC(C)C(C)=C1O.F: barrier 53.7 kcal/mol
- C.CC1=CC(C)C(F)=C1O: barrier 86.4 kcal/mol
- CC(=C=O)C[C@@H](C)[C@H](C)F: barrier 91.9 kcal/mol


Reactions of CC(F)C(=O)C(C)(C)C
- C=CC(=O)C(C)(C)C.F: barrier 61.6 kcal/mol
- C[C@@H]1O[C@@]1(F)C(C)(C)C: barrier 70.2 kcal/mol
- CC(C)(C)[C@@]1(O)C[C@H]1F: barrier 79.2 kcal/mol
- C=C(C)C.CC(F)C=O: barrier 79.3 kcal/mol
- C=C(C)C.CC(F)[C]O: barrier 81.2 kcal/mol
- C=CF.CC(C)(C)C=O: barrier 88.5 kcal/mol